Calculated reactions, lowest barriers found (gas phase, electronic energies; relative to separate molecules; products apart, ions in contact; closed-shell steps only; ±0.6 kcal/mol)

Start: CC(C)(C)[SiH2]Cl.[SiH4]

| product | barrier (kcal/mol) | reaction energy (kcal/mol) |
|---|---|---|
| CC(C)C.[SiH3][SiH2]Cl | 73.2 | -0.5 |
| CC(C)(C)[SiH3].[SiH3]Cl | 81.7 | 3.2 |
| CC(C)(C[SiH3])[SiH2]Cl.[H][H] | 82.8 | 7.8 |

Start: Cl[SiH2]c1ccncc1.[SiH4]

| product | barrier (kcal/mol) | reaction energy (kcal/mol) |
|---|---|---|
| [SiH3]C1C=NCC=C1[SiH2]Cl | 40.7 | -0.6 |
| [SiH3]C1C=C([SiH2]Cl)CC=N1 | 41.9 | 0.0 |
| [SiH3]Cl.[SiH3]c1ccncc1 | 47.3 | 1.8 |
| [SiH3]N1C=CC([SiH2]Cl)C=C1 | 52.8 | -12.5 |
| [SiH3][C@H]1C=NC=C[C@@H]1[SiH2]Cl | 69.0 | 1.7 |
| [H][H].[SiH3]c1cc([SiH2]Cl)ccn1 | 79.1 | 6.7 |

Start: CN(C)C.O=[N+]([O-])[SiH2]Cl

| product | barrier (kcal/mol) | reaction energy (kcal/mol) |
|---|---|---|
| C.CN(C)[SiH](Cl)[N+](=O)[O-] | 59.4 | -36.0 |

Start: CC(=O)O[SiH2]Cl.CN(C)C

| product | barrier (kcal/mol) | reaction energy (kcal/mol) |
|---|---|---|
| CC=O.C[N+](C)(C)[SiH]([O-])Cl | 26.9 | 4.2 |
| CC(=O)O[SiH](Cl)CN(C)C.[H][H] | 71.2 | 4.3 |
| CN(C)CC(C)(O)O[SiH2]Cl | 76.3 | -5.5 |

Start: CN(C)C.OB(O)[SiH2]Cl

| product | barrier (kcal/mol) | reaction energy (kcal/mol) |
|---|---|---|
| C[NH+](C)C[SiH2]B(O)O.[Cl-] | 61.8 | 2.9 |
| CN(C)C[SiH](Cl)B(O)O.[H][H] | 66.1 | 0.1 |
| CNC.C[SiH](Cl)B(O)O | 76.0 | -15.4 |
| CB(O)O.CN(C)[SiH2]Cl | 80.4 | -36.4 |

Start: C#C[SiH2]Cl.CN(C)C

| product | barrier (kcal/mol) | reaction energy (kcal/mol) |
|---|---|---|
| C=C(CN(C)C)[SiH2]Cl | 50.8 | -34.2 |
| C=[C-][SiH](Cl)[N+](C)(C)C | 58.3 | 3.5 |
| C#C[SiH](Cl)CN(C)C.[H][H] | 64.5 | 5.6 |
| C.C#C[SiH](Cl)N(C)C | 69.9 | -33.5 |

Start: CN(C)C.CN(C)[SiH2]Cl

| product | barrier (kcal/mol) | reaction energy (kcal/mol) |
|---|---|---|
| CN(C)[SiH2][N+](C)(C)C.[Cl-] | 18.7 | 15.5 |
| CN(C)Cl.C[SiH2]N(C)C | 91.6 | 48.9 |

Start: CP(C)C.FC[SiH2]Cl

| product | barrier (kcal/mol) | reaction energy (kcal/mol) |
|---|---|---|
| CP(C)C[SiH2]CF.Cl | 65.1 | 22.8 |
| C[SiH](Cl)P(C)(C)(C)F | 71.2 | -34.2 |